Isomers by computed energy, kcal/mol (gas phase, no zero-point energy; best shapes found)

| isomer | energy |
|---|---|
| C1=NOC2CN12 | 0.0 |
| C=C/N=C\N=O | 12.1 ± 2.0 |
| O/N=C\N1C=C1 | 58.1 ± 2.0 |

| isomer | energy |
|---|---|
| C/C=C(/C#N)C(C)F | 0.0 |
| C/C=C1/C(=N)CC1F | 21.8 ± 0.6 |
| C/C=C1/C(N)=CC1F | 23.3 ± 0.6 |

| isomer | energy |
|---|---|
| O=C1SCC=NC1F | 0.0 |
| O=C1C=NC(F)CS1 | 0.3 ± 0.6 |
| O=CC1(F)N=CCS1 | 5.3 ± 0.6 |
| O=CC(F)/N=C\C=S | 28.3 ± 0.6 |
| O=C=C(F)/N=C\CS | 39.1 ± 0.6 |

| isomer | energy |
|---|---|
| CC1=NC(F)(Br)CO1 | 0.0 |
| CC1=NC(F)(Br)OC1 | 3.9 ± 0.6 |
| C=C(CO)/N=C(\F)Br | 28.8 ± 0.6 |
| CC1(/N=C(\F)Br)CO1 | 36.5 ± 0.6 |

| isomer | energy |
|---|---|
| CC(=C=CF)C(N)=O | 0.0 |
| CC(=C=CF)C(=N)O | 13.3 ± 0.6 |
| CC1(/C=C/F)NC1=O | 20.1 ± 0.6 |
| C/C(C#CF)=C(/[NH3+])[O-] | 53.0 ± 0.6 |

| isomer | energy |
|---|---|
| C[C@H]1S[C@@H](C)C1=N | 0.0 |
| CCC(=N)C(C)=S | 0.3 ± 0.5 |
| C=C(S)C(=N)CC | 2.5 ± 0.5 |
| CCC1=NC1(C)S | 23.0 ± 0.5 |
| C/C=C1/NC1(C)S | 28.5 ± 0.5 |